Calculated reaction energies (gas phase, no zero-point energy; relative to separate molecules; products apart, ions in contact)

C[Si](C)(O)NS

| product | reaction energy (eV) | kind |
|---|---|---|
| C[Si](C)([O-])[NH2+]S | 1.61 ± 0.02 | [1,3] hydrogen shift |
| C[Si]1(C)NS1.O | 2.01 ± 0.02 | loss of water |
| C.C/[Si](O)=[NH+]/[S-] | 2.31 ± 0.02 | loss of methane |
| C.C[Si](=O)NS | 1.57 ± 0.02 | loss of methane |
| CN[Si](C)(O)S | -0.85 ± 0.02 |  |

* * *

C=[O+]CCN

| product | reaction energy (eV) | kind |
|---|---|---|
| C1C[NH2+]1.C=O | -0.49 ± 0.02 | loss of formaldehyde |
| COCC=[NH2+] | -1.42 ± 0.02 | [1,4] hydrogen shift |
| C=O.CC=[NH2+] | -1.45 ± 0.02 | loss of formaldehyde |

* * *

C=CC=C.CC(=O)NC1CO1

| product | reaction energy (eV) | kind |
|---|---|---|
| C[C@@]1(N[C@H]2CO2)CC=CCO1 | -0.35 ± 0.03 | [4+2] cycloaddition |
| C/C=C\CCC(=O)NC1CO1 | -0.95 ± 0.03 | addition |
| C=CCCO/C(C)=N\C1CO1 | 0.21 ± 0.03 | addition |
| C=C[C@@H](C)N(C(C)=O)[C@@H]1CO1 | -0.60 ± 0.03 | addition |
| C/C=C\CC1(NC(C)=O)CO1 | -1.15 ± 0.03 | addition |
| C=C[C@@H]1C[C@H]1C=O.CC(=N)O | -0.45 ± 0.03 |  |